Calculated reaction path (electronic energies, gas phase; ±0.6 kcal/mol)

C=C1OCOC(Cl)=C1C → C=C=C(C)C(=O)Cl.C=O (retro-[4+2] cycloaddition)

16
reactant, positions in Å
C 2.111 0.156 0.378
C 0.828 0.464 0.167
O 0.442 1.784 0.275
C -0.908 1.913 0.599
O -1.735 1.341 -0.395
C -1.410 0.042 -0.580
Cl -2.710 -0.843 -1.262
C -0.210 -0.476 -0.263
C 0.134 -1.924 -0.399
H 2.468 -0.848 0.222
H 2.807 0.923 0.677
H -1.119 1.413 1.548
H -1.140 2.970 0.631
H -0.740 -2.509 -0.666
H 0.535 -2.310 0.539
H 0.893 -2.070 -1.169

16
transition state, 50 kcal/mol above the reactant
C 2.254 0.431 -0.041
C 0.950 0.271 0.035
O 0.433 1.768 0.928
C -0.801 1.867 0.973
O -1.364 1.348 -0.997
C -1.199 0.126 -0.930
Cl -2.503 -0.919 -1.537
C -0.116 -0.533 -0.322
C -0.090 -2.010 -0.016
H 2.805 -0.172 -0.748
H 2.776 1.156 0.563
H -1.417 1.004 1.237
H -1.252 2.856 0.971
H -1.051 -2.359 0.358
H 0.671 -2.213 0.735
H 0.148 -2.592 -0.907

16
product, 24 kcal/mol relative to the reactant
C 2.061 0.647 -0.186
C 1.032 -0.135 -0.335
O 0.183 2.026 2.071
C -0.657 2.457 1.317
O -1.432 0.939 -1.031
C -1.263 -0.233 -0.905
Cl -2.612 -1.353 -1.237
C -0.020 -0.916 -0.474
C 0.018 -2.394 -0.199
H 2.751 0.821 -1.000
H 2.223 1.148 0.760
H -1.727 2.265 1.478
H -0.393 3.055 0.435
H -0.715 -2.667 0.558
H 1.007 -2.672 0.152
H -0.210 -2.961 -1.100

Bond lengths, start to saddle to product (Å; atoms in order): C2–O3 1.38, 1.82, 3.34; C4–O5 1.41, 2.11, 2.90


CSC1COCCO1 → COCCOCC=S

18
reactant, positions in Å
C -2.224 -1.004 -1.015
S -0.966 -0.456 -2.183
C 0.338 0.039 -1.038
C -0.035 1.268 -0.230
O 1.023 1.678 0.622
C 1.712 0.594 1.236
C 0.917 -0.684 1.152
O 0.695 -1.053 -0.204
H -2.954 -1.568 -1.591
H -1.767 -1.662 -0.279
H -2.726 -0.172 -0.527
H 1.182 0.286 -1.689
H -0.231 2.095 -0.908
H -0.944 1.077 0.349
H 2.675 0.451 0.736
H 1.896 0.861 2.277
H 1.470 -1.505 1.604
H -0.035 -0.578 1.683

18
transition state, 74 kcal/mol above the reactant
C -1.587 -1.704 -0.426
S -1.144 -0.001 -2.359
C 0.133 0.356 -1.214
C -0.096 1.595 -0.380
O 0.945 1.824 0.570
C 1.524 0.632 1.064
C 0.546 -0.516 1.058
O 0.163 -0.822 -0.302
H -1.723 -2.314 -1.302
H -1.181 -2.232 0.426
H -2.380 -1.009 -0.208
H 1.116 0.375 -1.687
H -0.127 2.464 -1.031
H -1.066 1.507 0.119
H 2.404 0.360 0.474
H 1.845 0.825 2.088
H 1.001 -1.414 1.472
H -0.348 -0.261 1.633

18
product, 17 kcal/mol relative to the reactant
C -1.310 -2.050 1.225
S -0.043 0.707 -3.703
C 0.438 1.453 -2.357
C -0.348 1.512 -1.078
O 0.493 1.627 0.054
C 1.219 0.447 0.354
C 0.449 -0.523 1.214
O -0.571 -1.131 0.454
H -2.081 -2.468 0.584
H -0.669 -2.858 1.593
H -1.780 -1.557 2.082
H 1.385 1.990 -2.329
H -0.946 2.426 -1.095
H -1.019 0.657 -1.007
H 1.545 -0.055 -0.564
H 2.103 0.767 0.902
H 1.139 -1.287 1.598
H 0.019 0.010 2.070

Changing bonds at start, saddle and product (Å; atoms numbered as listed): C1–S2 1.80, 2.61, 5.79; C3–O8 1.42, 1.49, 3.95; C1–O8 3.03, 1.96, 1.41


C=NN=C=CN → C#N.N#CCN (loss of hydrogen cyanide)

11
reactant, positions in Å
C 0.942 2.057 -1.799
N 0.664 0.881 -1.398
N -0.113 0.949 -0.192
C -0.488 -0.158 0.226
C -0.986 -1.199 0.852
N -0.368 -1.872 1.930
H 0.614 2.941 -1.261
H 1.526 2.146 -2.705
H -1.964 -1.553 0.563
H 0.572 -1.545 2.095
H -0.350 -2.871 1.789

11
transition state, 16 kcal/mol above the reactant
C 0.856 1.005 -1.485
N 1.574 1.688 -0.730
N 0.845 1.482 1.119
C 0.017 0.623 1.064
C -0.876 -0.349 0.762
N -0.637 -1.693 0.999
H 0.001 0.392 -1.113
H 1.064 0.987 -2.552
H -1.897 -0.067 0.554
H 0.329 -1.970 1.001
H -1.227 -2.324 0.486

11
product, -45 kcal/mol relative to the reactant
C -0.266 -0.737 -3.148
N -0.541 -0.994 -2.058
N 0.635 1.999 2.899
C 0.251 1.333 2.036
C -0.197 0.494 0.919
N 0.167 -0.898 1.157
H 0.215 0.923 0.001
H -0.006 -0.499 -4.154
H -1.280 0.566 0.853
H 1.169 -0.979 1.259
H -0.096 -1.431 0.338

Changing bonds at start, saddle and product (Å; atoms numbered as listed): C1–H7 1.09, 1.12, 3.59; N2–N3 1.44, 2.00, 5.91; C5–H7 4.92, 2.20, 1.09